Computed reactions and their energies (electronic energies, gas phase; reactants and products apart; closed-shell steps only)

{"reactant": "COCC(N)N.N#CCC(CF)C1=NS1", "reactions_kcal_mol": [{"product": "COCC(N)NC1=NS1.N#CCCCF", "reaction_energy": -5.9, "error": 1.1}]}

* * *

{"reactant": "CC=C1CC(C)(N=S)C1", "reactions_kcal_mol": [{"product": "C=C1CC(C)=NSC1C", "reaction_energy": -42.4, "error": 2.1, "type": "[3,3] sigmatropic shift"}]}

* * *

{"reactant": "C=C(O)C(CN)/C(Cl)=C\\F", "reactions_kcal_mol": [{"product": "C=C(O)/C=C(\\Cl)CF.C=N", "reaction_energy": 19.6, "error": 0.7}, {"product": "C=C=O.NC/C=C(\\Cl)CF", "reaction_energy": 14.6, "error": 0.7, "type": "loss of ketene"}, {"product": "C=C=O.NC/C=C(/Cl)CF", "reaction_energy": 17.2, "error": 0.7, "type": "loss of ketene"}, {"product": "C=C(O)C(=C)/C(Cl)=C\\F.N", "reaction_energy": 12.9, "error": 0.7, "type": "loss of ammonia"}, {"product": "NC[C@H]1[C@@]2(Cl)[C@@H](F)C[C@@]12O", "reaction_energy": 12.1, "error": 0.7}, {"product": "C#CO.NC/C=C(\\Cl)CF", "reaction_energy": 48.2, "error": 0.7}]}

* * *

{"reactant": "C=C(C)CC(N)P(C)C", "reactions_kcal_mol": [{"product": "C=C(C)C.CP(C)C=N", "reaction_energy": 19.2, "error": 0.6}, {"product": "CP1CC(C)(C)CC1N", "reaction_energy": -15.5, "error": 0.6}, {"product": "C=C(C)/C=C/P(C)C.N", "reaction_energy": 9.3, "error": 0.6, "type": "loss of ammonia"}, {"product": "C=C(C)/C=C/N.CPC", "reaction_energy": 19.5, "error": 0.6}, {"product": "C[C@H]1CN[C@@H](P(C)C)C1", "reaction_energy": -8.8, "error": 0.6}]}